Lowest calculated barriers found (gas phase, electronic energies; reactants and products apart; closed-shell steps only; from a machine-learned potential)

**C[C@]1(F)C[C@]1(C)Br**

| product | barrier (kcal/mol) | reaction energy (kcal/mol) |
|---|---|---|
| C=C(C)C(C)(F)Br | 42.5 ± 0.5 | -9.5 ± 0.5 |
| Br.C=C1CC1(C)F | 64.6 ± 0.5 | +32.7 ± 0.6 |
| Br.CC1=CC1(C)F | 66.9 ± 0.5 | +34.7 ± 0.5 |
| C=C1CC1(C)Br.F | 68.7 ± 0.5 | +24.8 ± 0.5 |
| CC1=CC1(C)Br.F | 72.5 ± 0.5 | +29.4 ± 0.5 |
| C=C(F)C(C)(C)Br | 74.3 ± 2.1 | -8.8 ± 0.5 |

**C=[N+]1[BH2-][C@H](NO)[C@H]1CN**

| product | barrier (kcal/mol) | reaction energy (kcal/mol) |
|---|---|---|
| C=N.C=[N+]1[BH2-]C(NO)C1 | 106.4 ± 0.7 | +26.4 ± 0.6 |

**C[C@H]1O[C@]12NCO2**

| product | barrier (kcal/mol) | reaction energy (kcal/mol) |
|---|---|---|
| C=N.CC1OC1=O | 37.5 ± 0.5 | +1.8 ± 0.5 |
| C=O.CC1OC1=N | 40.1 ± 0.5 | +11.6 ± 0.5 |
| CC1OCNC1=O | 50.5 ± 0.5 | -50.4 ± 0.5 |
| C=CC1(O)NCO1 | 55.3 ± 0.5 | -13.4 ± 0.5 |

**C[C@H]1C=C[C@@H]1SS**

| product | barrier (kcal/mol) | reaction energy (kcal/mol) |
|---|---|---|
| CC1CC2C1S2=S | 28.8 ± 0.5 | +8.3 ± 0.5 |
| C/C=C/C=C/SS | 29.3 ± 0.5 | -11.2 ± 0.5 |

**C/C=C(\C)N(C)CCC**

| product | barrier (kcal/mol) | reaction energy (kcal/mol) |
|---|---|---|
| C=CC.CC/C(C)=N/C | 54.5 ± 0.7 | +13.4 ± 0.6 |
| CCC/N=C(\C)C(C)C | 82.7 ± 0.6 | -12.2 ± 0.6 |
| C[C@H]1CCCN(C)[C@@H]1C | 110.2 ± 0.6 | -17.9 ± 0.6 |

**ClC1=CCN=N1.OP1#CC=N1**

| product | barrier (kcal/mol) | reaction energy (kcal/mol) |
|---|---|---|
| [O-][P+]1=NC=C1N1CC=C(Cl)N1 | 1.3 ± 0.9 | -50.8 ± 0.8 |